Calculated start, saddle point and product (electronic energies, gas phase; from a machine-learned potential, ±1.3 kcal/mol)

SOC1ON(OCl)O1 → O=NOC(OS)OCl

Reactant (Å):
S -2.56 -0.95 0.51
O -1.62 0.36 0.08
C -0.29 0.02 -0.14
O 0.48 -0.10 1.04
N 1.15 1.13 0.68
O 2.44 0.94 0.47
Cl 2.85 -0.43 -0.60
O 0.41 1.15 -0.57
H -3.00 -1.24 -0.72
H -0.21 -0.85 -0.79

Transition state (Å), 15 kcal/mol above it:
S -2.56 -0.87 0.53
O -1.52 0.35 0.04
C -0.22 -0.08 -0.08
O 0.47 -0.20 1.15
N 1.12 1.11 0.81
O 2.27 1.29 0.96
Cl 2.57 -0.32 -1.54
O 0.57 0.99 -0.55
H -2.95 -1.26 -0.69
H -0.12 -0.99 -0.68

Product (Å), at -43 kcal/mol:
S -2.15 -0.82 0.46
O -1.03 0.28 -0.09
C 0.27 -0.24 -0.21
O 0.99 -0.17 0.97
N 1.00 1.27 1.47
O 1.61 1.32 2.44
Cl 0.32 0.34 -2.68
O 0.96 0.56 -1.14
H -2.58 -1.23 -0.75
H 0.25 -1.29 -0.51

Bond lengths, start to saddle to product (Å; atoms in order): N5–O8 1.45, 1.47, 2.70; O6–Cl7 1.78, 3.00, 5.37; Cl7–O8 2.91, 2.59, 1.69